Calculated reactions (electronic energies, gas phase; products apart, ions in contact; closed-shell steps only)

CC[C:1](CCCCN)([CH3:2])[NH2:3] → CC[C:1](CCCCN)=[CH2:2].[NH3:3] (loss of ammonia): broken C1–N3, C2–H4; formed N3–H4; ΔE 16 ± 1 kcal/mol, Ea = 73 ± 1 kcal/mol

CC[C:1](C)([NH2:2])[CH2:3]CCCN → CC[C:1](C)=[NH:2].NCCC[CH3:3] (fragmentation): broken C1–C3, N2–H4; formed C3–H4; ΔE 14 ± 1 kcal/mol, Ea = 99 ± 1 kcal/mol

C[CH2:1][C:2](C)(CCCCN)[NH2:3] → C[C:2](CCCCN)=[NH:3].C[CH3:1] (loss of ethane): broken C1–C2, N3–H4; formed C1–H4; ΔE 14 ± 1 kcal/mol, Ea = 100 ± 1 kcal/mol

C[CH2:1][C:2](C)(N)[CH2:3]CCCN → C/[CH:1]=[C:2](\C)N.NCCC[CH3:3] (fragmentation): broken C1–H4, C2–C3; formed C3–H4; ΔE 18 ± 1 kcal/mol, Ea = 105 ± 2 kcal/mol

CCC(C)(N)CC[CH2:1][CH2:2][NH2:3] → CCC(C)(N)CC[CH3:1].[CH2:2]=[NH:3] (fragmentation): broken C1–C2, N3–H4; formed C1–H4; ΔE 21 ± 1 kcal/mol, Ea = 106 ± 1 kcal/mol

* * *

CO/C(N)=C1/O[SiH2]O[NH:1]C1=[S:2] → CO/C(N)=C1/O[SiH2]O[N:1]=C1[SH:2] ([1,3] hydrogen shift): broken N1–H3; formed S2–H3; ΔE 4 ± 1 kcal/mol, Ea = 30 ± 1 kcal/mol

N/C(=C1\O[SiH2]ONC1=[S:3])[O:2][CH3:1] → NC(C1=C([S:3][CH3:1])NO[SiH2]O1)=[O:2] ([1,5] shift of a group): broken C1–O2; formed C1–S3; ΔE -22 ± 1 kcal/mol, Ea = 43 ± 1 kcal/mol

C[O:1]/C(=C1/O[SiH2]ONC1=S)[NH2:2] → C[OH+:1]C(C1=C([S-])NO[SiH2]O1)=[NH:2] ([1,3] hydrogen shift): broken N2–H3; formed O1–H3; ΔE 40 ± 1 kcal/mol, Ea = 54 ± 1 kcal/mol

CO/C(N)=C1/O[SiH2:1][O:2][NH:3]C1=[S:4] → CO/C(N)=C1/O[SiH:1]([O-:2])[SH+:4]C1=[NH:3] (rearrangement): broken Si1–H5, O2–N3; formed Si1–S4, S4–H5; ΔE -23 ± 1 kcal/mol, Ea = 59 ± 1 kcal/mol

* * *

O=C(Cl)CC1([CH2:1][Br:2])[NH:3][O:4]1 → O=C(Cl)CC1([NH:3][Br:2])[CH2:1][O:4]1 (rearrangement): broken C1–Br2, N3–O4; formed C1–O4, Br2–N3; ΔE -5 ± 1 kcal/mol, Ea = 47 ± 1 kcal/mol

O=[C:1]([Cl:2])[CH2:3]C1(CBr)NO1 → O=[C:1]=[CH:3]C1(CBr)NO1.[ClH:2] (loss of hydrogen chloride): broken C1–Cl2, C3–H4; formed Cl2–H4; ΔE 29 ± 1 kcal/mol, Ea = 56 ± 1 kcal/mol

O=C(Cl)[CH2:1][C:2]1(CBr)N[O:3]1 → O=C(Cl)/[CH:1]=[C:2](\CBr)N[OH:3] (rearrangement): broken C1–H4, C2–O3; formed O3–H4; ΔE -9 ± 1 kcal/mol, Ea = 58 ± 1 kcal/mol

O=C(Cl)C[C:1]1([CH2:2]Br)N[O:3]1 → O=C(Cl)C/[C:1](N[OH:3])=[CH:2]/Br (rearrangement): broken C1–O3, C2–H4; formed O3–H4; ΔE -3 ± 1 kcal/mol, Ea = 69 ± 1 kcal/mol

* * *

CC#CC[CH:1](N=[O:2])[S:3][CH3:4] → CC#CC/[CH:1]=N/[OH:2].[S:3]=[CH2:4] (fragmentation): broken C1–S3, C4–H5; formed O2–H5; ΔE 13 ± 1 kcal/mol, Ea = 34 ± 1 kcal/mol

CC#CC[CH:1](N=[O:2])[S:3][CH3:4] → CC#CC/[CH:1]=N\[OH:2].[S:3]=[CH2:4] (fragmentation): broken C1–S3, C4–H5; formed O2–H5; ΔE 13 ± 1 kcal/mol, Ea = 35 ± 1 kcal/mol

CC#CC[CH:1](N=[O:2])SC → CC#CC/[C:1](=N\[OH:2])SC ([1,3] hydrogen shift): broken C1–H3; formed O2–H3; ΔE -16 ± 1 kcal/mol, Ea = 65 ± 1 kcal/mol

* * *

O=[P:2]([O-])([O:1]CF)[OH:3] → FC[OH:1].O=[P:2]([O-])=[O:3] (fragmentation): broken O1–P2, O3–H4; formed O1–H4; ΔE 14 ± 1 kcal/mol, Ea = 36 ± 1 kcal/mol

O=[P:3]([O-])([O:2][CH2:1]F)[OH:4] → F[CH:1]=[O:2].O=[P:3]([O-])=[O:4].[H:5][H:6] (fragmentation): broken C1–H5, O2–P3, O4–H6; formed H5–H6; ΔE 35 ± 1 kcal/mol, Ea = 70 ± 1 kcal/mol

* * *

C[C:1]1(C)N[CH2:2]1 → C[C:1](C)=[NH+][CH2-:2] (ring opening): broken C1–C2; ΔE 22 ± 1 kcal/mol, Ea = 51 ± 1 kcal/mol

C[C:1]1(C)[CH2:2][NH:3]1 → C[C:1](C)=[N:3][CH3:2] (rearrangement): broken C1–C2, N3–H4; formed C2–H4; ΔE -11 ± 1 kcal/mol, Ea = 67 ± 1 kcal/mol

C[C:1]1([CH3:2])C[NH:3]1 → C[C:1](C[NH2:3])=[CH2:2] (rearrangement): broken C1–N3, C2–H4; formed N3–H4; ΔE -8 ± 1 kcal/mol, Ea = 68 ± 1 kcal/mol

C[C:2]1([CH3:1])C[NH:3]1 → C[C:2]1=[N:3]C1.[CH4:1] (loss of methane): broken C1–C2, N3–H4; formed C1–H4; ΔE 25 ± 1 kcal/mol, Ea = 105 ± 1 kcal/mol